COC(=O)CC=O with 7 partners: lowest computed barriers found (electronic energies, gas phase; relative to separate molecules)

nitrone: CO/C(=C/C=O)OCN(C)O, barrier 88 ± 3 kJ/mol, ΔE +35 ± 3 kJ/mol
hydrogen chloride: COC(O)(Cl)CC=O, barrier 89 ± 2 kJ/mol, ΔE +9 ± 2 kJ/mol
methylamine: CNC(O)CC(=O)OC, barrier 104 ± 3 kJ/mol, ΔE -71 ± 3 kJ/mol
cyclopentadiene: COC(=O)CC(O)C1C=CC=C1, barrier 110 ± 2 kJ/mol, ΔE -77 ± 2 kJ/mol
hydrogen fluoride: COC(O)(F)CC=O, barrier 129 ± 2 kJ/mol, ΔE +9 ± 2 kJ/mol
methanethiol: COC(=O)CC(O)SC, barrier 142 ± 3 kJ/mol, ΔE -70 ± 3 kJ/mol
aniline: COC(=O)C[C@H](O)[C@@H]1C=CC=CC1=N, barrier 149 ± 4 kJ/mol, ΔE +43 ± 4 kJ/mol